O/C=C/[SiH3] with 6 partners: lowest computed barriers found (gas phase, electronic energies; relative to separate molecules; machine-learned potential, ±2 kJ/mol)

- methylborane → CBC(O)C[SiH3] (barrier 13 kJ/mol, reaction energy -104 kJ/mol)
- formonitrile oxide → C=NO[SiH2]/C=C/O (barrier 77 kJ/mol, reaction energy -250 kJ/mol)
- cyclopentadiene → O/C=C/[SiH2]C1C=CCC1 (barrier 124 kJ/mol, reaction energy -109 kJ/mol)
- hydrogen fluoride → OC(F)C[SiH3] (barrier 157 kJ/mol, reaction energy -67 kJ/mol)
- methyl vinyl ether → CO[C@@H](C)[C@H]([SiH3])C=O (barrier 114 kJ/mol, reaction energy -113 kJ/mol)
- imidazole → O=C[C@@H]([SiH3])[C@@H]1CN=CN1 (barrier 157 kJ/mol, reaction energy -24 kJ/mol)